Loss of methylamine: 5 computed examples (electronic energies, gas phase; products apart; closed-shell steps only; from a machine-learned potential, ±0.6 kcal/mol)

(barrier, reaction energy; kcal/mol)
C=C(COCN)SCC → C=C(C=O)SCC.CN: 65.3, 6.2
CNC(C)(O)C(C)(C)F → CC(=O)C(C)(C)F.CN: 38.4, 11.7
CC(C)(C)CC(S)CN → CC(C)(C)CC=S.CN: 104.3, 22.7
CC[Si](O)(O)CN → CC[Si](=O)O.CN: 66.8, 38.0
CNC(O)COC → CN.COCC=O: 39.0, 18.0